Calculated reactions (gas phase, electronic energies; relative to separate molecules; closed-shell steps only; machine-learned potential, ±0.6 kcal/mol)

reactant: C=C1C(C)=C(C)[N:2](C)N[CH2:1]1
product: C=C1C(C)=C(C)[NH+:2](C)N[CH-:1]1
bonds: broken C1-H3; formed N2-H3
barrier: 67.2 kcal/mol

---

reactant: C1=C[CH2:5][SiH2:4]O1.CO[N:1]1[O:2][N:3]1C1CC1
product: C1=C[CH2:5][O:2][SiH2:4]O1.CO/[N:1]=[N:3]/C1CC1
bonds: broken N1-O2, O2-N3, Si4-C5; formed O2-Si4, O2-C5
barrier: 31.9 kcal/mol

---

reactant: NCC(=C=[N:2]N)[OH:1]
product: NCC(=C=[NH+:2]N)[O-:1]
bonds: broken O1-H3; formed N2-H3
barrier: 32.6 kcal/mol

reactant: NCC(O)=[C:1]=N[NH2:2]
product: NC/C(O)=[CH:1]/N=[NH:2]
bonds: broken N2-H3; formed C1-H3
barrier: 47.8 kcal/mol